Easiest calculated reactions found for O=C=NCc1ccco1, by partner (gas phase, no zero-point energy; relative to separate molecules; ±3 kJ/mol)

- imidazole → C1=N[C@@H]2N[C@H]1/C(=N/Cc1ccco1)O2 (barrier 164 kJ/mol, reaction energy 106 kJ/mol)
- hydrogen bromide → O=C(Br)NCc1ccco1 (barrier 68 kJ/mol, reaction energy -71 kJ/mol)
- formonitrile oxide → c1coc(C/N=c2/ocno2)c1 (barrier 116 kJ/mol, reaction energy -104 kJ/mol)
- hydroxylamine → NOC(=O)NCc1ccco1 (barrier 138 kJ/mol, reaction energy -103 kJ/mol)
- hydrogen cyanide → N=CC1C=CO/C1=C\N=C=O (barrier 174 kJ/mol, reaction energy 23 kJ/mol)